[1,3] shift of a group: 15 computed examples (electronic energies, gas phase; closed-shell steps only; from a machine-learned potential)

(barrier, reaction energy; kcal/mol)
BC1(/C(CC)=N/N)CN=C1C#N>>BN1CC(/C(CC)=N/N)=C1C#N  22 ± 1  -36 ± 1
C/C(=C\N)CC=S>>C=C(C)C(N)C=S  58 ± 1  4 ± 1
CC/C(Br)=C(\SN)C(C)CO>>CC[C@](N)(Br)C(=S)[C@H](C)CO  61 ± 2  -12 ± 1
CN1CCC(PN)=C1N>>C/N=C(\N)C1(PN)CC1  75 ± 2  11 ± 1
O=C=C(O)[C@H]1N[C@@H]1Cl>>O=C1C(O)=CNC1Cl  44 ± 1  -44 ± 1
CCC1=C(C(C)C)NO[SiH2]1>>CCC1(C(=N)C(C)C)O[SiH2]1  49 ± 2  -6 ± 1
CC1(N)CC(S)=C1F>>CC1=C(F)C(N)(S)C1  77 ± 1  1 ± 1
C=C(C)SC(C)(CC)CC>>CCC(C)(CC)CC(C)=S  65 ± 2  -3 ± 1
N=C=CONC#CCN>>N=C(C=O)NC#CCN  11 ± 1  -79 ± 1
N#CC(=C=C=O)N1CO1>>N#CC1=NOCC1=C=O  34 ± 1  -46 ± 1
N#CC(O)(F)C=N>>N=CN=C=C(O)F  84 ± 1  39 ± 1
C=C[C@H]1N=C[C@@H](C)O1>>C=C/C=N\[C@H]1O[C@@H]1C  58 ± 1  22 ± 1
CP(N)C(F)(Br)OC=S>>CP(N)C(F)(Br)SC=O  52 ± 1  -7 ± 1
COC1=NCC(=C=O)O1>>CN1CC(=C=O)OC1=O  62 ± 1  -21 ± 1
C=C(N)/C(C)=C/C(BC)OC>>C=C(N)C(C)(BC)/C=C/OC  15 ± 1  2 ± 1